Easiest computed reactions found for BrCCC1CO1, by partner (electronic energies, gas phase; relative to separate molecules; closed-shell steps only)

| partner | products | barrier (kJ/mol) | reaction energy (kJ/mol) |
|---|---|---|---|
| methylborane | CBCOCCCBr | 124 ± 2 | -142 ± 2 |
| 1-methoxybutadiene | COC/C=C\C[C@H](CBr)[C@@H]1CO1 | 235 ± 9 | -64 ± 4 |
| hydrogen chloride | OCC(Cl)CCBr | 130 ± 2 | -132 ± 2 |
| isoprene | CC(C)=CC[C@H]1O[C@@H]1CCBr | 257 ± 3 | -104 ± 3 |
| hydrogen fluoride | OC(CF)CCBr | 182 ± 2 | -106 ± 2 |